Calculated reactions, lowest barriers found (gas phase, electronic energies; relative to separate molecules; products apart, ions in contact; closed-shell steps only)

Start: CSC(C)/C=C/Cl
→ C/C=C/CCl.C=S: barrier 186 ± 2 kJ/mol, ΔE +111 ± 2 kJ/mol

Start: Cc1cc(C)n(F)c1O
→ CC1=CC(C)=NC1=O.F: barrier 84 ± 9 kJ/mol, ΔE -199 ± 3 kJ/mol
→ CC1=CC(C)(F)N=C1O: barrier 106 ± 9 kJ/mol, ΔE -239 ± 3 kJ/mol

Start: CC1=CC[C@@H](O)[C@]1(C)O
→ C=C1C(C)=CCC1O.O: barrier 282 ± 2 kJ/mol, ΔE +54 ± 2 kJ/mol
→ CC1=C(C)C(O)C=C1.O: barrier 285 ± 2 kJ/mol, ΔE +60 ± 2 kJ/mol
→ C[C@@]12CC[C@@H](O)[C@]1(C)O2: barrier 285 ± 2 kJ/mol, ΔE +31 ± 2 kJ/mol
→ CC1=CC=CC1(C)O.O: barrier 305 ± 2 kJ/mol, ΔE +56 ± 2 kJ/mol
→ C[C@]1(O)[C@H]2CC[C@]1(C)O2: barrier 331 ± 2 kJ/mol, ΔE +60 ± 2 kJ/mol

Start: C=C(N)O.C[C@@H]1N[C@H]1P
→ CC(N)=O.C[C@@H]1N[C@H]1P: barrier 52 ± 3 kJ/mol, ΔE -99 ± 3 kJ/mol
→ C=C([NH-])O.C[C@@H]1[NH2+][C@H]1P: barrier 194 ± 3 kJ/mol, ΔE +143 ± 3 kJ/mol

Start: OC1COCOPO1
→ O=CCOCOP=O.[H][H]: barrier 188 ± 2 kJ/mol, ΔE +73 ± 2 kJ/mol
→ O=CCOCOPO: barrier 193 ± 2 kJ/mol, ΔE +29 ± 2 kJ/mol
→ O/C=C/OCOPO: barrier 272 ± 2 kJ/mol, ΔE +73 ± 2 kJ/mol
→ C1=COPOCO1.O: barrier 308 ± 2 kJ/mol, ΔE +71 ± 2 kJ/mol
→ O=C1COCOPO1.[H][H]: barrier 386 ± 2 kJ/mol, ΔE +81 ± 2 kJ/mol
→ COCOPOC=O: barrier 386 ± 2 kJ/mol, ΔE +5 ± 2 kJ/mol

Start: C/C=C(/CN)C1=CC1
→ C=CC(CN)=C1CC1: barrier 158 ± 3 kJ/mol, ΔE -51 ± 2 kJ/mol
→ C/C=C1/C(N)C12CC2: barrier 277 ± 2 kJ/mol, ΔE +9 ± 2 kJ/mol
→ C=CC(=C)C1=CC1.N: barrier 301 ± 3 kJ/mol, ΔE +53 ± 2 kJ/mol
→ C/C=C\C1=CC1.C=N: barrier 439 ± 2 kJ/mol, ΔE +97 ± 2 kJ/mol

Start: CC1=C(N)CC(N)C1
→ CC1=C(N)C=CC1.N: barrier 271 ± 2 kJ/mol, ΔE +53 ± 2 kJ/mol
→ C[C@@H]1C[C@@H]2C[C@@]1(N)N2: barrier 305 ± 2 kJ/mol, ΔE +70 ± 2 kJ/mol
→ C[C@@H]1C[C@H](N)CC1=N: barrier 316 ± 2 kJ/mol, ΔE -4 ± 2 kJ/mol
→ CC(C)=C(N)CC=N: barrier 410 ± 2 kJ/mol, ΔE +61 ± 2 kJ/mol
→ C/C(N)=C(/C)CC=N: barrier 411 ± 2 kJ/mol, ΔE +57 ± 2 kJ/mol
→ CC(=C=N)CC(C)N: barrier 431 ± 2 kJ/mol, ΔE +98 ± 2 kJ/mol

Start: C[C@@H]1CCN(C)[C@@](C)(O)[C@H]1C
→ C.C[C@@H]1CCN(C)C(=O)[C@H]1C: barrier 309 ± 3 kJ/mol, ΔE -33 ± 3 kJ/mol